Reactions found by calculation (gas phase, electronic energies; reactants and products apart; closed-shell steps only; machine-learned potential)

CC[C@:1]1(N=S)C[C@@H:2]1S → CC/[C:1](C[CH:2]=[SH+])=N/[S-] (ring opening): broken C1-C2; barrier 52 ± 9 kJ/mol   energy change 42 ± 9 kJ/mol

CC[C@:1]1(N=[S:2])C[C@@H:3]1S → CC[C:1]1=N[S:2][CH:3](S)C1 ([1,3] shift of a group): broken C1-C3; formed S2-C3; barrier 54 ± 9 kJ/mol   energy change -186 ± 9 kJ/mol

CC[C@]1(N=S)[CH2:1][C@@H:2]1[SH:3] → CCC(N=S)([CH3:1])[CH:2]=[S:3] (rearrangement): broken C1-C2, S3-H4; formed C1-H4; barrier 256 ± 9 kJ/mol   energy change -16 ± 9 kJ/mol


N/[CH:1]=[N:2]\CCC[OH:3] → N[CH:1]1[NH:2]CCC[O:3]1 (rearrangement): broken O3-H4; formed C1-O3, N2-H4; barrier 197 ± 2 kJ/mol   energy change -18 ± 2 kJ/mol

OCC[CH2:2]/N=C\[NH2:1] → OCC/[CH:2]=N\C=[NH:1].[H:3][H:4] (loss of hydrogen): broken N1-H3, C2-H4; formed H3-H4; barrier 290 ± 2 kJ/mol   energy change 167 ± 2 kJ/mol

OC[CH2:3][CH2:2]/N=C\[NH2:1] → C(N=[CH2:2])=[NH:1].OC[CH3:3] (loss of ethanol): broken N1-H4, C2-C3; formed C3-H4; barrier 299 ± 2 kJ/mol   energy change 125 ± 2 kJ/mol

N/C=N\C[CH2:1][CH2:2][OH:3] → N/C=N\C[CH3:1].[CH2:2]=[O:3] (loss of formaldehyde): broken C1-C2, O3-H4; formed C1-H4; barrier 400 ± 2 kJ/mol   energy change 91 ± 2 kJ/mol


NCC[CH+:1][CH2:2][CH2:3]O[CH3:4] → NCC[CH:1]([CH3:2])[CH2:3][O+]=[CH2:4] (rearrangement): broken C2-C3, C4-H5; formed C1-C3, C2-H5; barrier 39 ± 2 kJ/mol   energy change -65 ± 2 kJ/mol


CN1[C@H:3](O)[C@H:4]1O.FC[C:1]12C=[C:2]1N2 → CN1[C@H:3](O)[C:2]2(C=[C:1](CF)N2)[C@H:4]1O (two become one): broken C1-C2, C3-C4; formed C2-C3, C2-C4; barrier 69 ± 4 kJ/mol   energy change -359 ± 4 kJ/mol


CC(=O)C(=O)[CH2:1][CH:2]1C[O:3]1 → CC(=O)C(=O)/[CH:1]=[CH:2]/C[OH:3] (rearrangement): broken C1-H4, C2-O3; formed O3-H4; barrier 223 ± 2 kJ/mol   energy change -49 ± 2 kJ/mol

CC(=O)C(=O)[CH2:1][CH:2]1C[O:3]1 → CC(=O)C(=O)/[CH:1]=[CH:2]\C[OH:3] (rearrangement): broken C1-H4, C2-O3; formed O3-H4; barrier 225 ± 2 kJ/mol   energy change -48 ± 2 kJ/mol

CC(=O)C(=O)C[CH:1]1[CH2:2][O:3]1 → CC(=O)C(=O)C[CH2:1][CH:2]=[O:3] (rearrangement): broken C1-O3, C2-H4; formed C1-H4; barrier 254 ± 9 kJ/mol   energy change -103 ± 2 kJ/mol

CC(=O)C(=O)C[CH:1]1[CH2:2][O:3]1 → CC(=O)C(=O)C[C:1]([CH3:2])=[O:3] (rearrangement): broken C1-H4, C2-O3; formed C2-H4; barrier 256 ± 9 kJ/mol   energy change -123 ± 2 kJ/mol

CC(=O)C(=[O:1])[CH2:2]C1CO1 → CC(=O)/C([OH:1])=[CH:2]/C1CO1 ([1,3] hydrogen shift): broken C2-H3; formed O1-H3; barrier 298 ± 2 kJ/mol   energy change 0 ± 2 kJ/mol

O=C(CC1CO1)C([CH3:1])=[O:2] → O=C(CC1CO1)C(=[CH2:1])[OH:2] ([1,3] hydrogen shift): broken C1-H3; formed O2-H3; barrier 299 ± 2 kJ/mol   energy change 16 ± 2 kJ/mol


C[C:3](C)([CH2:1]C(C(=O)CBr)=[O:2])[CH3:4] → C[C:3](C)=[CH2:4].O=C(CBr)C(=[CH2:1])[OH:2] (fragmentation): broken C1-C3, C4-H5; formed O2-H5; barrier 232 ± 3 kJ/mol   energy change 114 ± 3 kJ/mol

CC(C)(C)CC(=O)C(=[O:1])[CH2:2]Br → CC(C)(C)CC(=O)/C([OH:1])=[CH:2]/Br ([1,3] hydrogen shift): broken C2-H3; formed O1-H3; barrier 318 ± 3 kJ/mol   energy change 10 ± 3 kJ/mol

CC(C)(C)[CH2:1]C(C(=O)CBr)=[O:2] → CC(C)(C)/[CH:1]=C(/C(=O)CBr)[OH:2] ([1,3] hydrogen shift): broken C1-H3; formed O2-H3; barrier 319 ± 3 kJ/mol   energy change 15 ± 3 kJ/mol


CC#CC[C:3](=O)[C:2](=O)[CH2:1]c1cccs1 → CC#CC[C:3](=O)[CH:1](c1cccs1)[CH:2]=O (rearrangement): broken C1-H4, C2-C3; formed C1-C3, C2-H4; barrier 249 ± 4 kJ/mol   energy change 15 ± 4 kJ/mol


C=CCC(=O)C(=[O:1])[CH2:2]c1ccco1 → C=CCC(=O)/C([OH:1])=[CH:2]/c1ccco1 ([1,3] hydrogen shift): broken C2-H3; formed O1-H3; barrier 302 ± 2 kJ/mol   energy change -7 ± 2 kJ/mol


CN[C@]1(C)[NH:1][C@H:2]1[NH2:3] → CNC(C)([NH2:1])[CH:2]=[NH:3] (rearrangement): broken N1-C2, N3-H4; formed N1-H4; barrier 195 ± 2 kJ/mol   energy change -57 ± 2 kJ/mol

C[NH:1][C@:2]1([CH3:3])N[C@H]1N → C[NH2:1].NC1N[C:2]1=[CH2:3] (loss of methylamine): broken N1-C2, C3-H4; formed N1-H4; barrier 316 ± 2 kJ/mol   energy change 132 ± 2 kJ/mol


Cl/[CH:2]=C/[OH:1].N[C:3]1=[CH:4]CN1 → N[C@:3]1([C@@H:2](Cl)C=[O:1])NC[CH2:4]1 (addition): broken O1-H5; formed C2-C3, H5-C4; barrier 22 ± 3 kJ/mol   energy change -154 ± 3 kJ/mol

C1NC([NH2:3])=[CH:4]1.O/[CH:1]=[CH:2]/Cl → O[C@@H:1]([CH2:2]Cl)[C@@H:4]1CNC1=[NH:3] (addition): broken N3-H5; formed C1-C4, C2-H5; barrier 101 ± 3 kJ/mol   energy change -192 ± 3 kJ/mol

NC1=[CH:3]C[NH:4]1.O/[CH:1]=[CH:2]/Cl → NC1=[N:4]C[C@H:3]1[C@@H:1](O)[CH2:2]Cl (addition): broken N4-H5; formed C1-C3, C2-H5; barrier 105 ± 3 kJ/mol   energy change -183 ± 3 kJ/mol

C1NC([NH2:3])=[CH:4]1.O/[CH:1]=[CH:2]/Cl → O[CH2:1][C@H:2](Cl)[C@@H:4]1CNC1=[NH:3] (addition): broken N3-H5; formed C1-H5, C2-C4; barrier 138 ± 3 kJ/mol   energy change -185 ± 3 kJ/mol

N[C:3]1=C[CH2:4]N1.O/[CH:1]=[CH:2]/Cl → N[C@@:3]1([C@@H:1](O)[CH2:2]Cl)C=[CH:4]N1 (addition): broken C4-H5; formed C1-C3, C2-H5; barrier 167 ± 3 kJ/mol   energy change -107 ± 3 kJ/mol


COC(=O)C[C:1](C(=O)CB(O)[OH:3])=[O:2] → COC(=O)C[C:1]1([OH:2])C(=O)CB(O)[O:3]1 (rearrangement): broken O3-H4; formed C1-O3, O2-H4; barrier 231 ± 4 kJ/mol   energy change -3 ± 4 kJ/mol

COC(=O)CC(=O)C(=[O:1])[CH2:2]B(O)O → COC(=O)CC(=O)/C([OH:1])=[CH:2]/B(O)O ([1,3] hydrogen shift): broken C2-H3; formed O1-H3; barrier 289 ± 4 kJ/mol   energy change 4 ± 4 kJ/mol

COC(=O)[CH2:1][C:2](=O)C(=O)CB(O)[OH:3] → COC(=O)[CH3:1].O=C1CB(O)[O:3][C:2]1=O (fragmentation): broken C1-C2, O3-H4; formed C1-H4, C2-O3; barrier 342 ± 4 kJ/mol   energy change 43 ± 4 kJ/mol

COC(=O)C[C:1](=O)[C:2](=O)[CH2:3]B(O)O → COC(=O)C[C:1](=O)[CH:3](B(O)O)[CH:2]=O (rearrangement): broken C1-C2, C3-H4; formed C1-C3, C2-H4; barrier 356 ± 4 kJ/mol   energy change 21 ± 4 kJ/mol

COC(=O)[CH2:1]C(=O)C(=O)[CH2:2][B:3](O)O → COC(=O)[CH:1](C(=O)C(=O)[CH3:2])[B:3](O)O (rearrangement): broken C1-H4, C2-B3; formed C1-B3, C2-H4; barrier 392 ± 4 kJ/mol   energy change -2 ± 4 kJ/mol


CO[C:3](CC(=O)C(=[O:1])[CH2:2]C(C)(C)C)=[O:4] → CO[C:3]1([OH:4])CC(=O)/C(=[CH:2]/C(C)(C)C)[O:1]1 (rearrangement): broken C2-H5; formed O1-C3, O4-H5; barrier 220 ± 2 kJ/mol   energy change 66 ± 2 kJ/mol